Calculated reactions (gas phase, no zero-point energy; from a machine-learned potential, ±0.3 kcal/mol)

reaction, barrier (kcal/mol)
FCC=C=S>>C=CC(F)=S  53.0
FCC=C=S>>F/C=C/C=S  59.6
FCC=C=S>>FCC#CS  60.6
FCC=C=S>>C=C[C]SF  62.6
FCC=C=S>>C=C=C=S.F  68.2